Reactions found by calculation (gas phase, no zero-point energy; reactants and products apart; ±0.02 eV)

CC[C:1]1=C(C)[C:2]1(Br)[F:3]>>CC[C:1]1([F:3])C(C)=[C:2]1Br
broken C2-F3; formed C1-F3
energy change +0.15 eV, activation energy 2.01 eV

CC(N)(F)[SiH3:3].FC1P[C:2]1=[O:1]>>C[C@](N)(F)[SiH2:3][O:1][C@H:2]1P[C@H]1F
broken Si3-H4; formed O1-Si3, C2-H4
energy change -2.36 eV, activation energy 1.50 eV

C=C(O)[C:1]1(N)C=C[O:2]1>>C=C(O)/[C:1](N)=C\C=[O:2]
broken C1-O2
energy change -1.24 eV, activation energy 0.61 eV

C=C(O)[C:1]1(N)[CH:2]=[CH:3][O:4]1>>C=C(O)[C:1](N)=[O:4].[CH:2]#[CH:3]
broken C1-C2, C3-O4
energy change -0.04 eV, activation energy 2.41 eV

C=[C:1]([OH:2])[C:3]1(N)C=[CH:4]O1>>C=[C:1]=[O:2].N[C:3]1=C[CH2:4]O1
broken C1-C3, O2-H5; formed C4-H5
energy change +0.80 eV, activation energy 2.52 eV